Easiest reactions found, calculated (gas phase, no zero-point energy; machine-learned potential)

reaction, barrier, reaction energy (kJ/mol)
C=NC1=C(N)C1(C)C=S>>C=[N+]=C=C(N)/C(C)=C/[S-]  66 ± 3  -43 ± 3
C=NC1=C(N)C1(C)C=S>>CC1=C(N)C2=NCSC21  84 ± 3  -139 ± 3
C=NC1=C(N)C1(C)C=S>>C=NC(=C=[NH2+])/C(C)=C/[S-]  87 ± 3  2 ± 3
C=NC1=C(N)C1(C)C=S>>C=C(C=S)C(N)=C=NC  146 ± 3  -72 ± 3
C=NC1=C(N)C1(C)C=S>>C/N=C1\C(=N)C1(C)C=S  168 ± 3  13 ± 3
C=NC1=C(N)C1(C)C=S>>C=[N+]1SCC2(C)C(=N)[C-]12  310 ± 9  114 ± 3